Isomers by computed energy, kJ/mol (gas phase, no zero-point energy; best shapes found; machine-learned potential)

C=C1CC1C(=O)N=C=O  0
O=C1CC2=CC2C(=O)N1  12 ± 3
C#CC/C=C(/O)N=C=O  59 ± 3
O=C=NC(=O)CC1=CC1  70 ± 3

---

C=C1C=CC=C1C#N  0
CC1=CC=C=C1C#N  296 ± 9
CC1=C(C#N)C#CC1  350 ± 9